[3,3] sigmatropic shift, calculated (gas phase, no zero-point energy; closed-shell steps only; from a machine-learned potential, ±0.6 kcal/mol)

barrier in kcal/mol
- CCSC(=S)CSC=S → C=C(SCC)SSC=S: 24.0
- c1coc(C2=NNCC2)c1 → O=CC1C=C=C2CCNN21: 95.3
- C=C1CC(SCCl)=CCS1 → C=CC1(SCCl)CC(=S)C1: 49.3
- C=C=C=C(C)SC#CN → C=C(C#CC)C(N)=C=S: 20.9
- C=CN(N)CC(=S)Cl → C=C(Cl)SC/C=N\N: 33.4
- C=NCO/C(C)=C(/C)Cl → C=NCC(C)(Cl)C(C)=O: 28.5